Calculated reaction energies (gas phase, no zero-point energy; reactants and products apart; closed-shell steps only)

product, reaction energy (kJ/mol)

C/C(O)=C\C(=O)CN
CC(=O)CC(=O)CN	-25 ± 2
CC(=O)/C=C(/O)CN	-17 ± 2
C=N.CC(O)C=C=O	152 ± 2
NCC1=CC(O)CO1	44 ± 2
C.NCC(=O)C=C=O	58 ± 2


CCC(CC)=C(C)C(=N)O
CCC(CC)=C(C)C(N)=O	-49 ± 3


CC/N=C(\O)Cl.NC#CCCCl
CCNC(O)(Cl)C(=C=N)CCCl	-134 ± 4
CC[NH+](C(=C=N)CCCl)[C-](O)Cl	142 ± 4


CCOC(=O)ONC
C=N.CCOC(=O)O	-87 ± 2
C=C.CNOC(=O)O	77 ± 2
CCOC(=O)OCN	-163 ± 2
CCOC1(O)ON1C	109 ± 2


C=C(OC)C(=O)C=O
C=C([C]O)OC.[C-]#[O+]	191 ± 1
C#CC(=O)C=O.CO	154 ± 1
C=C1OCC(O)C1=O	-63 ± 1


C=C(CP)CC#N
CC1(CC#N)CP1	-21 ± 2
C=C1CPC(=N)C1	-9 ± 2
C=C1C[C]NPC1	133 ± 2
C=C(CP)C1C=N1	181 ± 2
C=C=CP.C=C=N	254 ± 2